Easiest reactions found, calculated (gas phase, no zero-point energy; products apart; closed-shell steps only; ±0.7 kcal/mol)

C=CNC(C=C)c1ccc(C)cc1
- Cc1ccc(/C=C\CCC=N)cc1: activation energy 41.2 kcal/mol   reaction energy -9.4 kcal/mol  ([3,3] sigmatropic shift)
- Cc1ccc([C@H]2N=CC[C@H]2C)cc1: activation energy 74.0 kcal/mol   reaction energy -25.1 kcal/mol

C=CNC(N)C=C
- N=CCC/C=C/N: activation energy 38.5 kcal/mol   reaction energy -8.2 kcal/mol  ([3,3] sigmatropic shift)
- N=CCC/C=C\N: activation energy 40.2 kcal/mol   reaction energy -9.1 kcal/mol  ([3,3] sigmatropic shift)
- C=CC=N.CC=N: activation energy 41.6 kcal/mol   reaction energy +9.6 kcal/mol
- C=C/C=N/C=C.N: activation energy 52.2 kcal/mol   reaction energy +7.3 kcal/mol  (loss of ammonia)
- C/C=C/N.C=C=N: activation energy 60.1 kcal/mol   reaction energy +19.0 kcal/mol
- C[C@H]1CC=N[C@H]1N: activation energy 74.7 kcal/mol   reaction energy -25.1 kcal/mol
- C=CN[C@H]1N[C@@H]1C: activation energy 80.4 kcal/mol   reaction energy +7.7 kcal/mol

C=CC(CO)N/C=C\C1CCC1
- N=CC(C/C=C\CO)C1CCC1: activation energy 50.2 kcal/mol   reaction energy -3.1 kcal/mol  ([3,3] sigmatropic shift)

C=CC(N)N/C=C/C(=C)C
- C=C(C)CC=N.C=CC=N: activation energy 46.3 kcal/mol   reaction energy +17.0 kcal/mol
- C=C/C=N/C=C/C(=C)C.N: activation energy 55.3 kcal/mol   reaction energy +7.5 kcal/mol  (loss of ammonia)
- C=C(C)C=C=N.[CH2-]/C=C/[NH3+]: activation energy 91.3 kcal/mol   reaction energy +89.5 kcal/mol
- C=C.C=C(C)/C=C/N=C/N: activation energy 94.3 kcal/mol   reaction energy +10.6 kcal/mol  (loss of ethylene)

C=CNC(C=C)C1CC1
- C=CC=C1CC1.CC=N: activation energy 60.3 kcal/mol   reaction energy +21.5 kcal/mol
- C1=CC1.C=CN/C=C/C: activation energy 69.0 kcal/mol   reaction energy +46.8 kcal/mol
- C=C[C-](/[NH+]=C/C)C1CC1: activation energy 70.6 kcal/mol   reaction energy +18.9 kcal/mol  ([1,4] hydrogen shift)
- C[C@H]1CC=N[C@H]1C1CC1: activation energy 74.9 kcal/mol   reaction energy -24.2 kcal/mol

C=CC(N/C=C/C(F)F)[N+](=O)[O-]
- C=C/C=N/C=C/C(F)F.O=NO: activation energy 30.4 kcal/mol   reaction energy +11.4 kcal/mol
- C=C[C@H]1N[C@@H]2ON1O[C@H]2C(F)F: activation energy 45.0 kcal/mol   reaction energy +2.6 kcal/mol